Loss of hydrogen chloride, calculated reaction energy and barrier (gas phase, electronic energies; products apart; closed-shell steps only; from a machine-learned potential, ±0.6 kcal/mol)

reaction energy, barrier in kcal/mol
- O[C@@]1(F)[C@H](F)C[C@H]1Cl → Cl.O[C@]1(F)C=C[C@H]1F: +25.4, 74.7
- CN1/C(=N/N)CC1(N)Cl → CN1C(=N)C/C1=N\N.Cl: +7.9, 11.1
- C[BH2-][O+](C)CCCl → C=C[O+](C)[BH2-]C.Cl: +17.3, 66.8
- C/C=C(\N)[C@@H]1NC[C@@]1(F)Cl → C/C=C(\N)C1NC=C1F.Cl: +26.0, 60.7
- CC/C=C(\C)C(C)(F)Cl → C=C(F)/C(C)=C/CC.Cl: +17.5, 44.8